Calculated reactions (electronic energies, gas phase; closed-shell steps only; from a machine-learned potential)

reaction, barrier (kcal/mol)
CP(C)C1C=C1Cl>>CP(C)/C=C\[C]Cl,30.0 ± 0.5
CP(C)C1C=C1Cl>>C#CC(Cl)P(C)C,40.8 ± 2.1
CP(C)C1C=C1Cl>>C=PC.ClC1=CC1,43.6 ± 0.5
CP(C)C1C=C1Cl>>C=PC.ClC1C=C1,44.2 ± 0.5
CP(C)C1C=C1Cl>>CP(C)C1(Cl)C=C1,69.9 ± 0.5
NC(=O)C1C=C1Oc1ccccc1>>C1=C(Oc2ccccc2)C1.N=C=O,47.9 ± 0.9
NC(=O)C1C=C1Oc1ccccc1>>N[C@@H]1O[C@]12C=C2Oc1ccccc1,77.4 ± 0.9
NC(=O)C1C=C1Oc1ccccc1>>N.O=C=C1C=C1Oc1ccccc1,84.9 ± 0.9
NCC1=CC1[N+](=O)[O-]>>NCC1(ON=O)C=C1,33.1 ± 0.6
NCC1=CC1[N+](=O)[O-]>>NCC1=CC1ON=O,34.4 ± 0.6
NCC1=CC1[N+](=O)[O-]>>NC=C=C/C=[N+](/[O-])O,48.3 ± 2.1
NCC1=CC1[N+](=O)[O-]>>[O-][N+]([O-])=C/C=C1\C[NH2+]1,49.6 ± 2.1
NCC1=CC1[N+](=O)[O-]>>[O-]/[N+](O)=C/C=C1/CN1,49.7 ± 2.1
NCC1=CC1[N+](=O)[O-]>>NCc1co[n+]([O-])c1,52.1 ± 2.1
NCC1=CC1[N+](=O)[O-]>>[NH2+]=CC1=CC1N([O-])O,61.0 ± 0.6
C=C(C)C1C=C1[SiH3]>>CC(C)=CC=C=[SiH2],37.8 ± 0.5
Clc1ccc(C2=CC2)cc1>>ClC1=CCC(=C2C=C2)C=C1,79.3 ± 0.7
CC#CC1=CC1C=O>>CC#CC#CCC=O,48.1 ± 0.3
CC#CC1=CC1C=O>>CC1=C=C2[C@@H]3[C@H](O1)[C@H]23,62.5 ± 0.3
CC#CC1=CC1C=O>>C=C=C=C=CCC=O,67.6 ± 0.4
CC#CC1=CC1C=O>>C=C=C=C1CC1C=O,73.8 ± 0.3
C=CC1=CC1CC(=O)O>>C=C[C@@]12C[C@@H]1CC(=O)O2,55.6 ± 0.4
C=CC1=CC1CC(=O)O>>C=C[C@@H]1[C@H]2CC(=O)O[C@@H]12,63.9 ± 0.4
C=CC1=CC1CC(=O)O>>C/C=C1C=C/1CC(=O)O,69.0 ± 0.4
C=CC1=CC1CC(=O)O>>C=CC(=C)/C=C\C(=O)O,69.9 ± 2.0
CP(C)C1=CC1c1ccncc1>>CP(C)#C/C=C/c1ccncc1,30.1 ± 0.8
CP(C)C1=CC1c1ccncc1>>CP(C)#C/C=C\c1ccncc1,38.9 ± 2.2
BrC1=CC1>>C=C[C]Br,32.1 ± 0.3
BrC1=CC1>>C=C=CBr,45.5 ± 2.0
BrC1=CC1>>BrC1C=C1,94.2 ± 0.3
CC1C=C1c1ccc(N)cc1>>CC1C=C1C1=CCC(=N)C=C1,81.6 ± 0.8
CC(C)(C)C1C=C1S>>CC(C)(C)/C=C/C=S,48.3 ± 0.7
CC(C)(C)C1C=C1S>>CC(C)(C)CC=C=S,49.3 ± 0.6
CC(C)(C)C1C=C1S>>CC(C)(C)C1=CC1=S.[H][H],60.2 ± 0.6
CC(C)(C)C1C=C1S>>CC(C)(C)CC1=CS1,66.6 ± 2.1
CC(C)(C)C1C=C1S>>CC(C)C.S=C1C=C1,81.0 ± 0.6
N#Cc1ccc(C2=C[C@@H]2[C@@H]2CO2)cc1>>N#Cc1ccc(C2=CC2CC=O)cc1,58.8 ± 2.2